Partners for CP(C)CC#N: lowest calculated barriers found (gas phase, electronic energies; relative to separate molecules; ±3 kJ/mol)

| partner | products | barrier (kJ/mol) | reaction energy (kJ/mol) |
|---|---|---|---|
| formonitrile oxide | CP1(C)(CC#N)C=NO1 | 45 | -79 |
| pyridine | CP(C)CC1=N[C@H]2C=C[C@@H]1C=N2 | 178 | 72 |
| methyl vinyl ether | COC(C)N=C=CP(C)C | 155 | 11 |
| formic acid | CP(C)CC(=N)OC=O | 101 | 3 |
| hydroxyborane | CP(C)C/C=N/BO | 86 | -114 |
| dimethylamine | CN(C)C(=N)CP(C)C | 202 | -50 |
| phenol | CP(C)CC(=N)C1C=CC=CC1=O | 140 | 62 |
| phosphine | CP(C)CC(=N)P | 226 | -12 |
| methylenetrimethylphosphorane | CP(C)CC1=NP(C)(C)(C)C1 | 78 | -30 |
| formaldehyde oxide | CP1(C)(CC#N)COO1 | -18 | -178 |